Computed reactant, transition state and product (gas phase, electronic energies; ±0.6 kcal/mol)

CSC1C=COC=C1 → CSC1C=CC=CO1 ([1,3] shift of a group)

Start (Å)
C -1.01 -0.03 -1.90
C -0.97 0.27 -0.61
C 0.30 0.32 0.17
C 1.46 0.18 -0.77
C 1.29 -0.11 -2.06
O 0.09 -0.26 -2.68
S 0.41 -1.01 1.42
C -0.63 -0.28 2.70
H -1.92 -0.12 -2.48
H -1.91 0.43 -0.10
H 0.38 1.25 0.74
H 2.46 0.28 -0.39
H 2.11 -0.24 -2.75
H -1.64 -0.11 2.33
H -0.68 -1.00 3.52
H -0.20 0.64 3.07

Saddle point (Å), 39.3 kcal/mol above the start
C -1.18 0.42 -1.82
C -1.07 1.44 -0.95
C 0.18 1.69 -0.31
C 1.26 0.90 -0.69
C 1.02 -0.20 -1.47
O -0.14 -0.40 -2.11
S 0.26 -0.64 1.22
C -0.22 -1.77 2.56
H -2.07 0.15 -2.37
H -1.94 2.04 -0.73
H 0.31 2.52 0.36
H 2.24 1.03 -0.26
H 1.77 -0.93 -1.75
H -1.29 -1.99 2.54
H 0.33 -2.71 2.45
H 0.04 -1.34 3.52

Product (Å), -0.8 kcal/mol from the start
C -1.41 0.46 -1.02
C -1.13 1.75 -0.81
C 0.25 2.14 -0.59
C 1.16 1.18 -0.34
C 0.69 -0.22 -0.18
O -0.46 -0.51 -0.97
S 0.39 -0.52 1.59
C 0.08 -2.30 1.52
H -2.38 0.08 -1.30
H -1.92 2.49 -0.88
H 0.54 3.17 -0.67
H 2.21 1.40 -0.21
H 1.43 -0.95 -0.51
H -0.79 -2.51 0.90
H 0.95 -2.82 1.13
H -0.10 -2.63 2.54

Bond lengths, start to saddle to product (Å; atoms in order): C3–S7 1.84, 2.79, 3.44; C5–S7 3.71, 2.83, 1.82